Calculated reactions, lowest barriers found (electronic energies, gas phase; relative to separate molecules; closed-shell steps only)

Reactant: C=P.COC(=O)/C=C/NC(C)=O
Product: COC1=CC(NC(C)=O)CPO1
Barrier: 17.9 ± 0.8 kcal/mol
Reaction energy: -23.7 ± 0.8 kcal/mol

Reactant: C=P.COC(=O)/C=C/NC(C)=O
Product: COC(=O)C(/C=N/C(C)=O)CP
Barrier: 19.0 ± 0.9 kcal/mol
Reaction energy: -12.8 ± 0.8 kcal/mol

Reactant: C=P.COC(=O)/C=C/NC(C)=O
Product: C=PC(CNC(C)=O)C(=O)OC
Barrier: 37.3 ± 0.9 kcal/mol
Reaction energy: -23.5 ± 0.8 kcal/mol

Reactant: C=P.COC(=O)/C=C/NC(C)=O
Product: C=C(N/C=C/C(=O)OC)OCP
Barrier: 42.8 ± 0.8 kcal/mol
Reaction energy: 11.2 ± 0.8 kcal/mol

Reactant: C=P.COC(=O)/C=C/NC(C)=O
Product: C=POC(C)N/C=C/C(=O)OC
Barrier: 48.1 ± 0.8 kcal/mol
Reaction energy: -12.9 ± 0.8 kcal/mol

Reactant: C=P.COC(=O)/C=C/NC(C)=O
Product: CCPOC(=O)/C=C/NC(C)=O
Barrier: 72.2 ± 0.9 kcal/mol
Reaction energy: -42.4 ± 0.8 kcal/mol

---

Reactant: C/[NH+]=C(\C)[BH2-]SC
Product: CNC(C)BSC
Barrier: 11.7 ± 0.5 kcal/mol
Reaction energy: -5.0 ± 0.5 kcal/mol

Reactant: C/[NH+]=C(\C)[BH2-]SC
Product: C=C([BH2-][SH+]C)NC
Barrier: 34.3 ± 0.5 kcal/mol
Reaction energy: 22.3 ± 0.5 kcal/mol

Reactant: C/[NH+]=C(\C)[BH2-]SC
Product: C=[S+][BH2-]C(C)NC
Barrier: 52.8 ± 0.6 kcal/mol
Reaction energy: 34.8 ± 0.5 kcal/mol

Reactant: C/[NH+]=C(\C)[BH2-]SC
Product: CNC1(C)[BH2-][SH+]C1
Barrier: 82.1 ± 0.6 kcal/mol
Reaction energy: 24.3 ± 0.5 kcal/mol

Reactant: C/[NH+]=C(\C)[BH2-]SC
Product: C/[NH+]=C(\C)[BH-](C)S
Barrier: 88.2 ± 2.1 kcal/mol
Reaction energy: -9.2 ± 0.5 kcal/mol

---

Reactant: C=NNCCF.CC1(NO)NO1
Product: CC1(N(O)CNNCCF)NO1
Barrier: 56.1 ± 0.9 kcal/mol
Reaction energy: -8.1 ± 0.8 kcal/mol